Isomers by computed energy, kcal/mol (electronic energies, gas phase; best shapes found; ±0.6 kcal/mol)

C=C1CCCC1(F)CCS  0.0
C=C(CCC)C1(F)CCS1  13.7
C=C(CCC)/C(F)=C/CS  13.8
C=C(CCC)[C@H](F)[C@H]1CS1  15.7
CCCC1=C(F)C(CS)C1  21.7

---

C=C/C(N=C)=C(/C)CC  0.0
CCC1(C)C=C/C1=N\C  4.1
C=NC1=CCC1(C)CC  6.7
CC[C@]1(C)C[C@@H]2CN=C21  30.3

---

[C-]#[N+]C(C)(C)C(C)CC  0.0
C=C/N=C(\C)C(C)CC  1.7
CC[C@H](C)[C@@]1(C)CC=N1  7.2

---

N/C=C(/P)C(N)=O  0.0
N=C/C(P)=C(/N)O  10.2
N=C(O)/C(P)=C\N  12.9
NCC(=P)C(N)=O  13.2

---

CC(C)[C@H]1SC[C@H](C)NC1=O  0.0
CC(C)NC(=O)C(=S)C(C)C  9.9
CC(C)CC(=O)NC(C)C=S  15.2
CC(=N)CSC(C=O)C(C)C  26.1

---

C=C1OC(=O)[C@H](CC)[C@@H]1C  0.0
C=CC(=O)CC(=O)CCC  15.4
C=CC(=C)OC(=O)CCC  19.5
CCCC(=O)OC1=CCC1  26.6
C=C=CCOC(=O)CCC  33.0
C=CC(=C)O/C(O)=C/CC  43.0
CCCC12CC(=CCO1)O2  83.5